Loss of hydrogen bromide, calculated reaction energy (gas phase, electronic energies; products apart; closed-shell steps only; ±0.6 kcal/mol)

(reaction energy; kcal/mol)
C#CC(Br)(Br)CC[SiH3] → Br.C#C/C(Br)=C\C[SiH3]: 11.8
CC(N)CCP(C)Br → Br.C/P=C/CC(C)N: 41.9
CC[C@@](O)(Br)[C@H](C)F → Br.CCC(=O)C(C)F: 11.2
CC[C@@](O)(Br)[C@H](C)F → Br.C/C=C(\O)C(C)F: 20.6
O=C(Br)C1=CC1S → Br.O=C=C1C=C1S: 40.8
C[C@@H]1NC[C@@]1(C)Br → Br.CC1=C(C)NC1: 22.5
C[C@]1(Br)C[C@@H](O)O[C@@H]([SiH3])C1 → Br.C=C1C[C@@H](O)O[C@@H]([SiH3])C1: 21.7
C=CC(Br)O/C=C/F → Br.C=C=CO/C=C/F: 34.0
CC1(Br)CP1CN → Br.C=C1CP1CN: 28.9
C=NCC(Br)OCC → Br.C=N/C=C/OCC: 18.5
C[C@@H]1NC[C@@]1(C)Br → Br.C=C1CNC1C: 26.0
CC/N=C(\Br)NOCC → Br.CCN=C=NOCC: 24.1